Lowest calculated barriers found (electronic energies, gas phase; products apart; closed-shell steps only; machine-learned potential)

From CNC1N=C1C#N
→ C/N=C/C(=N)C#N: Ea = 17 ± 2 kcal/mol; ΔE -30 ± 1 kcal/mol
→ C/N=C/C#N.[C-]#[NH+]: Ea = 23 ± 1 kcal/mol; ΔE -2 ± 1 kcal/mol
→ C=N.N#CC1C=N1: Ea = 44 ± 1 kcal/mol; ΔE 19 ± 1 kcal/mol

* * *

From CC[C@@H](C)[C@H](C)/C(Cl)=C\O
→ C/C=C(\Cl)CO.C/C=C\C: Ea = 60 ± 1 kcal/mol; ΔE 24 ± 1 kcal/mol
→ C.CCC(C)/C=C(\Cl)C=O: Ea = 66 ± 1 kcal/mol; ΔE 8 ± 1 kcal/mol  (loss of methane)
→ CC[C@@H](C)[C@H](C)[C@H](Cl)C=O: Ea = 68 ± 1 kcal/mol; ΔE -6 ± 1 kcal/mol  ([1,3] hydrogen shift)
→ C.CCC(C)/C=C(/Cl)C=O: Ea = 70 ± 1 kcal/mol; ΔE 11 ± 1 kcal/mol  (loss of methane)
→ CC[C@@H](C)[C@H](C)C#CO.Cl: Ea = 76 ± 1 kcal/mol; ΔE 39 ± 1 kcal/mol  (loss of hydrogen chloride)
→ CCC(C)C(C)=C=CCl.O: Ea = 94 ± 1 kcal/mol; ΔE 24 ± 1 kcal/mol  (loss of water)
→ CC[C@H]1C[C@H](O)[C@H](Cl)[C@H]1C: Ea = 109 ± 1 kcal/mol; ΔE -18 ± 1 kcal/mol
→ C[C@@H]1[C@@H](C)[C@@](Cl)(CO)[C@H]1C: Ea = 110 ± 1 kcal/mol; ΔE -3 ± 1 kcal/mol
→ C=CC(C)CC.O/C=C/Cl: Ea = 111 ± 1 kcal/mol; ΔE 27 ± 1 kcal/mol

* * *

From C/C=C/C(=N)/C(N)=C\C
→ C=C/C(N)=C(N)/C=C/C: Ea = 35 ± 1 kcal/mol; ΔE 2 ± 1 kcal/mol  ([1,5] hydrogen shift)
→ C=C[C@@]1(N)C(=N)[C@H]1CC: Ea = 52 ± 1 kcal/mol; ΔE 28 ± 1 kcal/mol
→ C=C[C@@H]1C(=N)[C@]1(N)CC: Ea = 65 ± 1 kcal/mol; ΔE 29 ± 1 kcal/mol
→ C/C=C/C(=N)C(=N)CC: Ea = 67 ± 1 kcal/mol; ΔE -2 ± 1 kcal/mol  ([1,3] hydrogen shift)